Calculated barriers (gas phase, no zero-point energy; from a machine-learned potential)

Reactant: NC(C=O)CO
Product: C=O.N/C=C\O
Barrier: 40.4 ± 0.4 kcal/mol

Reactant: NC(C=O)CO
Product: N[C@H]1CO[C@H]1O
Barrier: 52.9 ± 0.4 kcal/mol

Reactant: NC(C=O)CO
Product: C=C(N)C=O.O
Barrier: 63.7 ± 0.4 kcal/mol

Reactant: NC(C=O)CO
Product: N/C(=C/O)CO
Barrier: 74.3 ± 0.5 kcal/mol

* * *

Reactant: CC(C)=C1BC1(O)O
Product: CC(C)=C=[BH-]C#[O+].O
Barrier: 46.1 ± 0.6 kcal/mol

* * *

Reactant: C/C(=C/O)OC(C)O
Product: CC(=O)CO.CC=O
Barrier: 38.9 ± 0.3 kcal/mol

Reactant: C/C(=C/O)OC(C)O
Product: CC(O)C=O.CC=O
Barrier: 45.5 ± 0.3 kcal/mol

Reactant: C/C(=C/O)OC(C)O
Product: C/C(O)=C/O.CC=O
Barrier: 48.3 ± 0.3 kcal/mol

Reactant: C/C(=C/O)OC(C)O
Product: C=CO/C(C)=C\O.O
Barrier: 76.3 ± 0.3 kcal/mol

* * *

Reactant: NC1=C2CC(NO)N(C1)O2
Product: N[C@]12CN1[C@@H](NO)CC2=O
Barrier: 9.4 ± 0.8 kcal/mol

Reactant: NC1=C2CC(NO)N(C1)O2
Product: N=C1CN2O[C@H]1C[C@@H]2NO
Barrier: 35.0 ± 0.7 kcal/mol